Calculated reactions and barriers (gas phase, electronic energies; reactants and products apart; closed-shell steps only; from a machine-learned potential, ±0.5 kcal/mol)

C1CC1[C:1]#[N:2].N[NH2:3]>>N[NH:3][C:1](C1CC1)=[NH:2]
broken N3–H4; formed C1–N3, N2–H4
barrier 51.1 kcal/mol, ΔE -16.2 kcal/mol

CC(C)(C)[C:1]#[N:2].N[NH2:3]>>CC(C)(C)[C:1](=[NH:2])[NH:3]N
broken N3–H4; formed C1–N3, N2–H4
barrier 52.7 kcal/mol, ΔE -13.5 kcal/mol

CC(C)[C:1]#[N:2].N[NH2:3]>>CC(C)[C:1](=[NH:2])[NH:3]N
broken N3–H4; formed C1–N3, N2–H4
barrier 53.1 kcal/mol, ΔE -14.9 kcal/mol

FC[C:1]#[N:2].N[NH2:3]>>N[NH:3][C:1](CF)=[NH:2]
broken N3–H4; formed C1–N3, N2–H4
barrier 50.0 kcal/mol, ΔE -20.9 kcal/mol

N#C[CH2:1][F:2].N[NH2:3]>>N#C[CH2:1][NH:3]N.[FH:2]
broken C1–F2, N3–H4; formed C1–N3, F2–H4
barrier 59.4 kcal/mol, ΔE -14.0 kcal/mol

N#[C:1][CH2:2]F.N[NH2:3]>>N#[CH:1].N[NH:3][CH2:2]F
broken C1–C2, N3–H4; formed C1–H4, C2–N3
barrier 82.3 kcal/mol, ΔE +1.9 kcal/mol

C[C:1]#[N:2].[N+](=[NH:3])=[N-:4]>>C[C:1](=[NH:2])[N:4]=[N+]=[N-:3]
broken N3–H5; formed C1–N4, N2–H5
barrier 23.1 kcal/mol, ΔE -8.2 kcal/mol

C[C:1]#[N:2].[N+](=[NH:3])=[N-:4]>>C[c:1]1[n:2][n:4]n[nH:3]1
formed C1–N3, N2–N4
barrier 28.4 kcal/mol, ΔE -22.2 kcal/mol

C[C:1]#[N:2].[N+](=[NH:3])=[N-:4]>>C[c:1]1[n:2][nH:3]n[n:4]1
formed C1–N4, N2–N3
barrier 34.4 kcal/mol, ΔE -23.9 kcal/mol

C[C:1]#[N:2].[N-]=[N+:4]=[NH:3]>>C[C:1]1=[N:2][NH:3]1.N#[N:4]
broken N3–N4; formed C1–N3, N2–N3
barrier 44.0 kcal/mol, ΔE -7.2 kcal/mol

C[C:1]#[N:2].[N+](=[NH:3])=[N-:4]>>C/[CH:1]=[N:2]/[N:4]=[N+]=[N-:3]
broken N3–H5; formed C1–H5, N2–N4
barrier 48.0 kcal/mol, ΔE +18.6 kcal/mol

FC[C:1]#[N:2].[N+](=[NH:3])=[N-:4]>>FC[C:1](=[NH:2])[N:4]=[N+]=[N-:3]
broken N3–H5; formed C1–N4, N2–H5
barrier 21.9 kcal/mol, ΔE -10.6 kcal/mol

FC[C:1]#[N:2].[N+](=[NH:3])=[N-:4]>>FC[c:1]1[n:2][n:4]n[nH:3]1
formed C1–N3, N2–N4
barrier 23.0 kcal/mol, ΔE -26.8 kcal/mol

FC[C:1]#[N:2].[N+](=[NH:3])=[N-:4]>>FC[c:1]1[n:2][nH:3]n[n:4]1
formed C1–N4, N2–N3
barrier 30.8 kcal/mol, ΔE -27.8 kcal/mol

FC[C:1]#[N:2].[N-]=[N+:4]=[NH:3]>>FC[C:1]1=[N:2][NH:3]1.N#[N:4]
broken N3–N4; formed C1–N3, N2–N3
barrier 41.8 kcal/mol, ΔE -8.7 kcal/mol

FCC#[N:1].[N-]=[N+:3]=[NH:2]>>FCC#[N+:1][NH-:2].N#[N:3]
broken N2–N3; formed N1–N2
barrier 44.6 kcal/mol, ΔE -13.2 kcal/mol